Lowest calculated barriers found (electronic energies, gas phase; products apart; ±3 kJ/mol)

{
  "reactant": "O[C@H]1C[C@@H]2NC=C1O2",
  "reactions_kj_mol": [
    {
      "product": "[O-]C1=C[NH+]=CCC1O",
      "barrier": 135,
      "reaction_energy": -190,
      "type": "ring opening"
    }
  ]
}

---

{
  "reactant": "CCC(=N)C(=C=O)C(C)=O",
  "reactions_kj_mol": [
    {
      "product": "CC(O)=C=C=O.CCC#N",
      "barrier": 146,
      "reaction_energy": 115
    },
    {
      "product": "C=C(O)C(=C=O)C(=N)CC",
      "barrier": 278,
      "reaction_energy": 69,
      "type": "[1,3] hydrogen shift"
    }
  ]
}